[1,3] shift of a group: 10 computed examples (gas phase, no zero-point energy; closed-shell steps only; machine-learned potential)

barrier, reaction energy in kcal/mol
- CO/C(C)=C(/P)C(Cl)Br → CC(=O)[C@](C)(P)[C@@H](Cl)Br: 71.5 ± 0.6, -20.4 ± 0.6
- O=CO/C(CCl)=C1/NO1 → O=COC1(CCl)NC1=O: 12.2 ± 2.2, -48.9 ± 0.6
- CC1(Cl)CCCC=N1 → CC1=NC(Cl)CCC1: 44.5 ± 0.6, -1.6 ± 0.6
- C=C1OC=CSCS1 → C=C1SCSC1C=O: 69.9 ± 2.1, -19.9 ± 0.6
- O=C/C=C1\CCCN1O → O=CC(O)C1=NCCC1: 52.0 ± 2.1, -32.7 ± 0.6
- CC1=CCNN1C → C/N=C(\C)C1CN1: 54.8 ± 2.1, -2.9 ± 0.5
- C=NC1C=N1 → C1=NCN=C1: 21.3 ± 2.0, -46.9 ± 0.4
- C=CSCCC(=C=NC)SC → C=CSCCC(C)(C#N)SC: 49.4 ± 2.1, -29.3 ± 0.8
- CO/C(C)=C(/P)C(Cl)Br → COC(C)(Br)/C(P)=C/Cl: 27.2 ± 0.6, -1.4 ± 0.6
- C=C(O)OC1=CC1 → O=C(O)CC1=CC1: 52.8 ± 0.3, -38.8 ± 0.3